Calculated reactions (electronic energies, gas phase; relative to the pair in contact; ±3 kJ/mol)

reactant: CC(CC#N)=[C:1]=O.[O-][N+]([O-])=[CH2:2]
product: C/C(CC#N)=[C:1](\[O-])[CH2:2][N+](=O)[O-]
bonds: formed C1–C2
barrier: 12 kJ/mol

reactant: C=[N+]([O-])[O-:3].CC(=C=O)[CH2:1][C:2]#N
product: C=[N+]([O-])[O:3][CH2:1]C(C)=C=O.N#[C-:2]
bonds: broken C1–C2; formed C1–O3
barrier: 185 kJ/mol